Calculated barriers for different R in [R]N1C=CCC1 (gas phase, no zero-point energy; closed-shell steps only; lowest routes found; from a machine-learned potential, ±2 kJ/mol)

R = dihydroxyboryl: OB(O)N1C=CCC1 → C/C=C\C=N\B(O)O

| R | barrier (kJ/mol) | reaction energy (kJ/mol) |
|---|---|---|
| carboxy | 347 | +62 |
| methoxycarbonyl | 346 | +58 |
| formyl | 350 | +74 |
| acetyl | 356 | +61 |
| dihydroxyboryl | 363 | +62 |